Lowest calculated barriers found (electronic energies, gas phase; reactants and products apart; closed-shell steps only; from a machine-learned potential)

From CB1[C@H](C)CO[C@H]1O

| product | barrier (kcal/mol) | reaction energy (kcal/mol) | kind |
|---|---|---|---|
| CBC(O)O/C=C/C | 39.7 ± 0.6 | +24.3 ± 0.6 |  |
| C[B-]1=C(C)C[OH+]C1O | 56.5 ± 0.6 | +43.4 ± 0.6 | hydrogen shift |
| C[BH-]1[O+]=COCC1C | 57.5 ± 0.6 | -11.8 ± 0.6 |  |

From CSCC1CCC(N)=C1N

| product | barrier (kcal/mol) | reaction energy (kcal/mol) | kind |
|---|---|---|---|
| CSC[C@H]1CCC(=N)[C@@H]1N | 70.7 ± 0.7 | +0.9 ± 0.7 |  |
| CSCC1CCC(=N)C1=N.[H][H] | 71.7 ± 0.7 | +28.8 ± 0.7 | loss of hydrogen |
| CSCCCCC(N)=C=N | 106.3 ± 0.7 | +31.6 ± 0.7 |  |

From CSC(C)(F)SCCl

| product | barrier (kcal/mol) | reaction energy (kcal/mol) | kind |
|---|---|---|---|
| C=C(SC)SCCl.F | 58.5 ± 0.6 | +13.1 ± 0.6 | loss of hydrogen fluoride |
| C=C(F)SC.SCCl | 63.3 ± 0.6 | +26.1 ± 0.6 |  |
| C=C(F)SCCl.CS | 72.8 ± 2.1 | +26.2 ± 0.6 | loss of methanethiol |
| CC1(F)SCCS1.Cl | 73.9 ± 0.6 | -5.4 ± 0.6 | loss of hydrogen chloride |
| CC(C)(F)SSCCl | 77.1 ± 0.6 | -10.8 ± 0.6 |  |
| CSC(C)=S.FCCl | 82.8 ± 0.6 | +11.3 ± 0.6 |  |

From C[N+](N)(CCO)C1[BH-]=CC(=O)C1

| product | barrier (kcal/mol) | reaction energy (kcal/mol) | kind |
|---|---|---|---|
| C/[N+](=C/CC(=O)/C=[BH-]/N)CCO | 56.8 ± 2.2 | -33.3 ± 0.8 |  |

From C=NC#CC(=S)CCC

| product | barrier (kcal/mol) | reaction energy (kcal/mol) | kind |
|---|---|---|---|
| CCCC1=C=C=NCS1 | 35.2 ± 0.6 | +19.9 ± 0.6 | ring closure (ring of 6) |
| C=C.C=NC#CC(=C)S | 52.6 ± 0.7 | +31.7 ± 0.6 | loss of ethylene |
| C=CC.C=NC=C=C=S | 57.3 ± 0.7 | +23.3 ± 0.7 | loss of propene |
| C=NC1CCCC2=C1S2 | 63.8 ± 0.6 | +8.1 ± 0.6 |  |
| C=NC=C=C1SC1CC | 79.7 ± 2.1 | +6.0 ± 0.6 |  |

From BC(=C=O)OC.CCOC(C)F

| product | barrier (kcal/mol) | reaction energy (kcal/mol) | kind |
|---|---|---|---|
| B[C@](OC)(C(=O)F)[C@H](C)OCC | 29.7 ± 0.8 | -17.0 ± 0.8 |  |

From CC1SNOC1=O

| product | barrier (kcal/mol) | reaction energy (kcal/mol) | kind |
|---|---|---|---|
| CC1=C(O)ONS1 | 80.3 ± 0.5 | +23.2 ± 0.5 | [1,3] hydrogen shift |
| CC(C=O)SN=O | 81.5 ± 0.7 | +18.6 ± 0.5 |  |

From CC[C@](S)(CCl)[C@@H](C)O

| product | barrier (kcal/mol) | reaction energy (kcal/mol) | kind |
|---|---|---|---|
| CCCC(=S)C(C)O.Cl | 62.7 ± 0.6 | +12.5 ± 0.6 | loss of hydrogen chloride |
| CC/C(=C/Cl)C(C)O.S | 69.4 ± 0.6 | +21.7 ± 0.6 | loss of hydrogen sulfide |
| CCC(C)(C=O)CCl.S | 77.8 ± 0.6 | +10.9 ± 0.6 | loss of hydrogen sulfide |
| CC.CC(O)C(=S)CCl | 79.8 ± 0.6 | +20.3 ± 0.6 | loss of ethane |
| CCC(=S)C(C)O.CCl | 83.0 ± 0.6 | +18.5 ± 0.6 | loss of chloromethane |
| CCC(=S)CCl.CCO | 83.6 ± 2.1 | +24.0 ± 0.6 | loss of ethanol |

From COC#CSOC1=CC1

| product | barrier (kcal/mol) | reaction energy (kcal/mol) | kind |
|---|---|---|---|
| COC(=C=S)C1CC1=O | 11.3 ± 0.6 | -58.4 ± 0.6 | [3,3] sigmatropic shift |

From C/C(N)=C/C(C)=C(\C)N

| product | barrier (kcal/mol) | reaction energy (kcal/mol) | kind |
|---|---|---|---|
| CC(=N)/C=C(/C)C(C)N | 35.7 ± 0.6 | +6.1 ± 0.6 | [1,5] hydrogen shift |

From C/C(OC1BC1)=C(\F)S

| product | barrier (kcal/mol) | reaction energy (kcal/mol) | kind |
|---|---|---|---|
| C=CBO/C(C)=C(/F)S | 9.5 ± 0.6 | -67.4 ± 0.6 |  |

From C=C/C(CC(=C)Cl)=N/NC

| product | barrier (kcal/mol) | reaction energy (kcal/mol) | kind |
|---|---|---|---|
| CN/N=C1\C=C(Cl)CCC1 | 75.4 ± 0.7 | -21.9 ± 0.7 |  |